Lowest calculated barriers found (gas phase, electronic energies; relative to separate molecules; products apart, ions in contact; closed-shell steps only)

# CC/C=N\CNC(C)N

| product | reaction energy (eV) | barrier (eV) |
|---|---|---|
| C/C=N/C/N=C\CC.N | +0.52 ± 0.03 | 2.30 ± 0.03 |
| C=NC(C)N.CCC=N | +0.62 ± 0.03 | 2.58 ± 0.03 |
| C=CNC/N=C\CC.N | +0.68 ± 0.03 | 2.97 ± 0.03 |
| C.C=C/N=C/NC(C)N | +0.10 ± 0.03 | 3.41 ± 0.03 |

# COc1ccc(N(C(=O)O)P(C)C)cc1

| product | reaction energy (eV) | barrier (eV) |
|---|---|---|
| COC1=C[C@@H]2OC(=O)N(P(C)C)[C@H]2C=C1 | +1.28 ± 0.05 | 3.24 ± 0.05 |
| C.C=PN(C(=O)O)c1ccc(OC)cc1 | +1.07 ± 0.05 | 4.10 ± 0.05 |

# O=C=C=C(O)P.O=C=CCCCl

| product | reaction energy (eV) | barrier (eV) |
|---|---|---|
| O=C=CC(O)(P)C(=O)/C=C\CCl | -1.26 ± 0.04 | 1.67 ± 0.04 |

# N#CCN(C#N)C(=O)O

| product | reaction energy (eV) | barrier (eV) |
|---|---|---|
| N#CCN=C=N.O=C=O | -0.09 ± 0.03 | 1.80 ± 0.03 |
| N#CCNC#N.O=C=O | -0.17 ± 0.03 | 2.12 ± 0.03 |
| N#CN1CC1=N.O=C=O | +1.37 ± 0.03 | 2.63 ± 0.03 |
| N#CN1CC(=N)OC1=O | -0.05 ± 0.03 | 2.70 ± 0.03 |
| N#CC/N=C(\O)OC#N | +1.29 ± 0.03 | 2.79 ± 0.03 |
| C=C=NN=C=NC(=O)O | +2.48 ± 0.03 | 3.04 ± 0.03 |

# CSC(N)(NCO)OCCl

| product | reaction energy (eV) | barrier (eV) |
|---|---|---|
| C=O.CSC(=[NH2+])NCO.[Cl-] | -0.25 ± 0.03 | 0.67 ± 0.03 |
| CS.N=C(NCO)OCCl | +0.24 ± 0.03 | 1.51 ± 0.03 |
| C=O.CSC(N)(N)OCCl | +0.70 ± 0.03 | 1.90 ± 0.03 |

# C=C(C)N(C(=O)O)c1ccco1

| product | reaction energy (eV) | barrier (eV) |
|---|---|---|
| CC(C)=Nc1ccco1.O=C=O | -0.44 ± 0.04 | 1.27 ± 0.04 |
| C#CC.OC(O)=Nc1ccco1 | +1.83 ± 0.04 | 2.90 ± 0.04 |
| C=C=C.OC(O)=Nc1ccco1 | +1.89 ± 0.04 | 3.02 ± 0.04 |
| C=C(C)N=C=CCC=O.O=C=O | +0.87 ± 0.04 | 3.11 ± 0.04 |

# CC1=C(N)OCC(C)(C)C1=O

| product | reaction energy (eV) | barrier (eV) |
|---|---|---|
| C=C(C)C.CC(=C=O)C(N)=O | +1.15 ± 0.03 | 2.44 ± 0.03 |
| CC1=C([O-])C(C)(C)C[OH+]C1=N | +2.34 ± 0.03 | 2.66 ± 0.03 |
| CC1C(=N)OCC(C)(C)C1=O | +0.24 ± 0.03 | 2.92 ± 0.03 |
| C[C@@H]1C(=O)[C@]2(C)CO[C@@]1(N)C2 | +0.15 ± 0.03 | 3.89 ± 0.03 |

# NC(=S)N1CCCC1

| product | reaction energy (eV) | barrier (eV) |
|---|---|---|
| N=C(S)N1CCCC1 | +0.69 ± 0.02 | 1.69 ± 0.02 |
| N=C([S-])[NH+]1CCCC1 | +1.07 ± 0.02 | 2.00 ± 0.02 |
| C=CCC/N=C(\N)S | +1.29 ± 0.02 | 3.87 ± 0.02 |

# CC1OCNC(=S)N1Br

| product | reaction energy (eV) | barrier (eV) |
|---|---|---|
| CC1N=C(SBr)NCO1 | -0.73 ± 0.03 | 1.09 ± 0.09 |
| CC1OCN=C(S)N1Br | +0.33 ± 0.03 | 1.52 ± 0.03 |
| C=COCN/C(S)=N/Br | +0.86 ± 0.03 | 2.10 ± 0.03 |
| CC(NBr)OCN=C=S | +0.35 ± 0.03 | 3.03 ± 0.03 |

# CC(=O)/C=C(\[O-])CCCO

| product | reaction energy (eV) | barrier (eV) |
|---|---|---|
| C/C([O-])=C\C1(O)CCCO1 | +1.18 ± 0.02 | 1.65 ± 0.02 |
| CC(=O)C/C([O-])=C/CCO | +0.83 ± 0.02 | 3.20 ± 0.02 |
| C=C([O-])CC(=O)CCCO | +0.93 ± 0.02 | 3.23 ± 0.02 |
| CC(=O)C/C([O-])=C\CCO | +0.94 ± 0.02 | 3.40 ± 0.02 |
| C=C([O-])C(CCO)C(C)=O | +0.73 ± 0.02 | 4.77 ± 0.09 |
| C/C(C=O)=C(\[O-])CCCO | +0.16 ± 0.02 | 5.96 ± 0.02 |

# C#CN(S)C(=O)O

| product | reaction energy (eV) | barrier (eV) |
|---|---|---|
| C=C=NS.O=C=O | -1.02 ± 0.02 | 1.55 ± 0.02 |
| C#CNS.O=C=O | -0.25 ± 0.02 | 1.95 ± 0.02 |
| O=C(O)N=C=CS | -1.00 ± 0.02 | 2.24 ± 0.09 |

# ClN1CC1Br

| product | reaction energy (eV) | barrier (eV) |
|---|---|---|
| C=[N+]=CBr.[Cl-] | +0.68 ± 0.02 | 1.60 ± 0.02 |
| C1=NC1.ClBr | +0.69 ± 0.02 | 2.23 ± 0.09 |
| Cl/N=C/CBr | -1.04 ± 0.02 | 2.39 ± 0.02 |
| ClC1CN1Br | -0.32 ± 0.02 | 2.40 ± 0.03 |
| [CH]N(Cl)CBr | +0.57 ± 0.02 | 3.82 ± 0.02 |